Loss of ethane: 10 computed examples (gas phase, no zero-point energy; closed-shell steps only; from a machine-learned potential, ±0.02 eV)

(barrier; eV)
- CC[C@@H](O)[C@](C)(CCl)SC → CC.CSC(C)(C=O)CCl: 4.23
- CCC=C=C(N)O → C#CC(N)=O.CC: 2.83
- CC[SiH2]COCN → C1N[SiH2]CO1.CC: 2.56
- CC[C@@H]1C(=O)C[C@]1(O)CC → CC.CCC1C(=O)CC1=O: 4.01
- C=CC(O)(CC)COC → C=CC(=O)COC.CC: 3.73
- CCC(N)(CO)[SiH2]C → CC.C[SiH2]C(=N)CO: 4.60
- CC[C@@]1(S)O[C@H]1C → CC.CC1OC1=S: 3.74
- C=C(CC)C(C)(O)CC → C=C(CC)C(C)=O.CC: 3.77
- CC[SiH](O)C(=S)SN → CC.NSC(=S)[SiH]=O: 3.00
- CC[C@@]1(O)[C@H](C)C[C@@H]1C → CC.C[C@@H]1C[C@H](C)C1=O: 3.76